Isomers by computed energy, kcal/mol (gas phase, electronic energies; best shapes found)

CC1=CC=NCC1(C)C < CC1C=CN=CC1(C)C < CC1(C)CN=C[C@@H]2C[C@@H]21 < CC1(C)C=N[C@@H]2C[C@@]21C < C[C@@]12CNC=C[C@]1(C)C2 < CC1=C[CH-][NH+]=CC1(C)C < C=NC/C=C(/C)C(=C)C < CC1(C)CN2C=CC21C
0, 4 ± 1, 10 ± 1, 11 ± 1, 12 ± 1, 23 ± 1, 28 ± 1, 44 ± 1

CP1[C@@]2(F)C=NC(=O)[C@]1(N)C2 < CPC1(N)CC(F)=C=NC1=O < C=C(F)C#[N+]/C([O-])=C(/N)PC
0, 50 ± 1, 60 ± 2

NCc1coc(N)c1 < N=C1CC(CN)=CO1 < NC1=CC2(CN2)CO1 < N=C=CC(C=O)CN
0, 4 ± 1, 23 ± 1, 25 ± 1

CC(=N)N[SiH](C)O < C/C(=N/O)[SiH](C)N < C/C(=[NH+]/[O-])[SiH](C)N < C[Si@@H]1N[C@@]1(C)NO
0, 72 ± 1, 79 ± 1, 113 ± 1